Calculated reactions, lowest barriers found (gas phase, electronic energies; machine-learned potential)

**C=C(C(C)=O)[C@@H]1C[C@@H]1Cl**

| product | barrier (kcal/mol) | reaction energy (kcal/mol) |
|---|---|---|
| CC(=O)C1=CC(Cl)CC1 | 52.2 ± 2.1 | -28.1 ± 0.6 |
| C=C(O)C(=C)[C@@H]1C[C@@H]1Cl | 69.6 ± 0.7 | 11.0 ± 0.6 |
| C=C(CCl)C(=C)C(C)=O | 70.1 ± 2.1 | -8.7 ± 0.6 |
| C/C(O)=C1\C[C@@]12C[C@@H]2Cl | 74.4 ± 2.1 | 34.2 ± 0.6 |